Isomers by computed energy, kcal/mol (electronic energies, gas phase; best shapes found; from a machine-learned potential, ±0.7 kcal/mol)

| isomer | energy |
|---|---|
| CC(C)=CC(N)S(C)(=O)=O | 0.0 |
| CC(C)[C@H]1N[C@@H]1S(C)(=O)=O | 12.4 |
| C=S(=O)(O)C1NC1C(C)C | 61.2 |
| CC(C)C1NC1=S(C)(=O)O | 70.5 |

| isomer | energy |
|---|---|
| CC1=CCCC(C)=C1P(F)S | 0.0 |
| C=C[C@H](C)[C@]1(C(=C)C)SP1F | 17.9 |
| C=C/C(C)=C(\C(=C)C)P(F)S | 20.4 |